Isomers, calculated energies in kcal/mol (electronic energies, gas phase; best shapes found; ±0.5 kcal/mol)

O=C(O)CCBr  0
COC(=O)CBr  14
O=C(CO)CBr  23
O=CC(O)CBr  25
OC/C(O)=C/Br  31
OC/C(O)=C\Br  35
OC1(CBr)CO1  40
[CH2-]/[O+]=C(/O)CBr  87